Lowest calculated barriers found (gas phase, electronic energies; products in contact; machine-learned potential, ±0.5 kcal/mol)

From CC(C)(O)C(C)([OH2+])C1CC1
- C[C+](C1CC1)C(C)(C)O.O: activation energy 5.8 kcal/mol, energy change 2.8 kcal/mol  (dissociation)
- CC1(C)[OH+]C1(C)C1CC1.O: activation energy 21.9 kcal/mol, energy change 14.5 kcal/mol  (loss of water)
- CC[CH+]C(C)(O)C(C)(C)O: activation energy 35.8 kcal/mol, energy change 14.8 kcal/mol
- CC(=[OH+])C1CC1.CC(C)O: activation energy 68.3 kcal/mol, energy change 2.8 kcal/mol

From CC(C)(O)C(C)([OH2+])[N+](=O)[O-]
- CC(C)([OH2+])C(C)(O)[N+](=O)[O-]: activation energy 0.9 kcal/mol, energy change -9.1 kcal/mol  ([1,4] hydrogen shift)

From CC(C)(O)C(C)([OH2+])C=O
- CC(C)([OH2+])C(C)(O)C=O: activation energy 3.8 kcal/mol, energy change -2.0 kcal/mol  ([1,4] hydrogen shift)
- CC(C)(O)C(C)(O)C=[OH+]: activation energy 5.1 kcal/mol, energy change 0.4 kcal/mol  ([1,4] hydrogen shift)

From CC(C)(O)C(C)([OH2+])CCl
- CC(C)([OH2+])C(C)(O)CCl: activation energy 5.2 kcal/mol, energy change 1.7 kcal/mol  ([1,4] hydrogen shift)
- CC(C)(O)C1(C)C[Cl+]1.O: activation energy 23.9 kcal/mol, energy change 22.8 kcal/mol  (loss of water)

From CC(C)(O)C(C)([OH2+])C(=O)O
- CC(C)(O)C(C)(O)C(O)=[OH+]: activation energy 4.9 kcal/mol, energy change -8.6 kcal/mol  ([1,4] hydrogen shift)

From CC(C)(O)C(C)([OH2+])Cl
- CC(C)([OH2+])C(C)(O)Cl: activation energy 1.8 kcal/mol, energy change -3.8 kcal/mol  ([1,4] hydrogen shift)
- CC(=[OH+])C(C)(C)O.Cl: activation energy 28.4 kcal/mol, energy change -8.9 kcal/mol  (loss of hydrogen chloride)

From CC(C)(O)C(C)([OH2+])S
- CC(C)([OH2+])C(C)(O)S: activation energy 2.3 kcal/mol, energy change 0.9 kcal/mol  ([1,4] hydrogen shift)
- CC(=[SH+])C(C)(C)O.O: activation energy 2.4 kcal/mol, energy change -4.1 kcal/mol  (dissociation)
- CC(C)(O)C(C)(O)[SH2+]: activation energy 19.9 kcal/mol, energy change -1.1 kcal/mol  ([1,3] hydrogen shift)

From CC(=O)C(C)([OH2+])C(C)(C)O
- CC1=[O+]C1(C)C(C)(C)O.O: activation energy 26.3 kcal/mol, energy change 24.9 kcal/mol  (loss of water)
- C=C(O)C(C)([OH2+])C(C)(C)O: activation energy 81.3 kcal/mol, energy change 11.2 kcal/mol  ([1,3] hydrogen shift)